Lowest calculated barriers found (electronic energies, gas phase; relative to the pair in contact; products in contact; ±0.6 kcal/mol)

reaction, barrier, reaction energy (kcal/mol)
C[C+](C)C.FCC1CC1 -> CC(C)(C)F.[CH2+]C1CC1 | 1.7 | -1.4
C[C+](C)C.FCC1CC1 -> CC(C)CF.[CH2+]C1CC1 | 21.4 | 7.4
C[C+](C)C.FCC1CC1 -> C=C([CH2+])C.CC(C)(C)F | 28.7 | -0.2
C=[NH2+].FCS -> C=[SH+].NCF | 21.4 | 20.9
CC(C)CF.C[O-] -> COCC(C)C.[F-] | 13.6 | -20.5
CC(C)CF.C[O-] -> COC(C)CF.[CH3-] | 70.0 | 41.6